Easiest reactions found, calculated (gas phase, electronic energies; products apart; closed-shell steps only; machine-learned potential)

Start: C=CCOC(=O)CN
* C=C=C.NCC(=O)O, Ea = 275 ± 2 kJ/mol; reaction energy 103 ± 2 kJ/mol
* C=CCOC1(O)CN1, Ea = 295 ± 2 kJ/mol; reaction energy 154 ± 2 kJ/mol
* NCC1(O)CC=CO1, Ea = 315 ± 2 kJ/mol; reaction energy 7 ± 2 kJ/mol
* C=CCO.C=N.[C-]#[O+], Ea = 318 ± 2 kJ/mol; reaction energy 168 ± 2 kJ/mol
* C=CC(=O)CN.C=O, Ea = 350 ± 2 kJ/mol; reaction energy 124 ± 2 kJ/mol  (loss of formaldehyde)

---

Start: CSCSC(C)=C(C)C
* CSCC(C)(C)C(C)=S, Ea = 273 ± 9 kJ/mol; reaction energy -7 ± 3 kJ/mol  ([1,3] shift of a group)
* C=S.CSC(C)=C(C)C, Ea = 289 ± 3 kJ/mol; reaction energy 116 ± 3 kJ/mol
* C=C=C(C)C.CSCS, Ea = 347 ± 3 kJ/mol; reaction energy 153 ± 3 kJ/mol

---

Start: COCSC#CSC
* COCC(=C=S)SC, Ea = 179 ± 2 kJ/mol; reaction energy -52 ± 2 kJ/mol  ([1,3] shift of a group)
* CO/C=[S+]\[C-]=C\SC, Ea = 273 ± 3 kJ/mol; reaction energy 144 ± 2 kJ/mol  ([1,4] hydrogen shift)
* C=O.CSC#CSC, Ea = 318 ± 2 kJ/mol; reaction energy 52 ± 2 kJ/mol  (loss of formaldehyde)